Computed reactions and their energies (electronic energies, gas phase; reactants and products apart; closed-shell steps only)

C=Cn1nccn1.N=N/C(Br)=C\O
- O[C@H]1C[C@H](n2nccn2)NN=C1Br: reaction energy -43.0 ± 0.9 kcal/mol  ([4+2] cycloaddition)
- O[C@H]1C(Br)=NNC[C@@H]1n1nccn1: reaction energy -40.2 ± 0.9 kcal/mol  ([4+2] cycloaddition)
- C=CN1N=C[C@H]([C@@](Br)(C=O)N=N)N1: reaction energy 19.0 ± 0.9 kcal/mol  (addition)
- CC(O/C=C(/Br)N=N)n1nccn1: reaction energy -14.2 ± 0.9 kcal/mol  (addition)

CN(N)/C(F)=C/S
- C=[N+](N)[C-](F)CS: reaction energy 31.8 ± 0.5 kcal/mol  ([1,4] hydrogen shift)
- C=N/C(F)=C/S.N: reaction energy -12.0 ± 0.5 kcal/mol  (loss of ammonia)

COCC(C)COC
- CCC(COC)OC: reaction energy 0.2 ± 0.3 kcal/mol
- CCC(CO)COC: reaction energy -8.9 ± 0.3 kcal/mol

C=C=C1O[C@H]2C[C@@H]1CN2
- C=C=C(O)C1CC=NC1: reaction energy -1.0 ± 0.6 kcal/mol
- C=CC(=O)C1CC=NC1: reaction energy -26.4 ± 0.6 kcal/mol
- C=C=C1O[C@H]2[CH-][C@@H]1C[NH2+]2: reaction energy 63.6 ± 0.6 kcal/mol  (hydrogen shift)
- CC#COC1CC=CN1: reaction energy 14.2 ± 0.6 kcal/mol